Computed reactions, easiest found (electronic energies, gas phase; products apart; closed-shell steps only; machine-learned potential)

Start: CNOCOC=S
  CNOCSC=O   barrier 40 ± 1 kcal/mol; energy change -7 ± 1 kcal/mol
  C=O.CNSC=O   barrier 58 ± 2 kcal/mol; energy change -18 ± 1 kcal/mol
  C=N.OCOC=S   barrier 60 ± 1 kcal/mol; energy change -20 ± 1 kcal/mol
Start: N#CCNC(=O)C(N)c1ccc(Cl)cc1
  C=NC(=O)C(N)c1ccc(Cl)cc1.[C-]#[NH+]   barrier 71 ± 1 kcal/mol; energy change +52 ± 1 kcal/mol
  N=C1CN1C(=O)C(N)c1ccc(Cl)cc1   barrier 89 ± 1 kcal/mol; energy change +42 ± 1 kcal/mol
  N#CCN1C(=O)[C@@H](N)[C@@H]2C=CC(Cl)=C[C@H]21   barrier 90 ± 1 kcal/mol; energy change +25 ± 1 kcal/mol
  N#CCN=C=O.NCc1ccc(Cl)cc1   barrier 101 ± 1 kcal/mol; energy change +25 ± 1 kcal/mol
Start: C[C@@H]1C2=NCC[C@]2(C)[C@@H]1C
  CCC(C)C1=C(C)CC=N1   barrier 77 ± 1 kcal/mol; energy change -17 ± 1 kcal/mol
Start: C=C=C(SC)C(C)(C)O
  C=S.CC#CC(C)(C)O   barrier 44 ± 1 kcal/mol; energy change +27 ± 1 kcal/mol
  CC#CSC.CC(C)=O   barrier 45 ± 1 kcal/mol; energy change +11 ± 1 kcal/mol
  C=CC1(SC)OC1(C)C   barrier 57 ± 1 kcal/mol; energy change -1 ± 1 kcal/mol
  C=C(C)O.CC#CSC   barrier 60 ± 1 kcal/mol; energy change +22 ± 1 kcal/mol
  C#CC(SC)=C(C)C.O   barrier 68 ± 1 kcal/mol; energy change +13 ± 1 kcal/mol
  C=C=C(SC)C(=C)C.O   barrier 71 ± 1 kcal/mol; energy change +13 ± 1 kcal/mol
  C.C=C=C(SC)C(C)=O   barrier 88 ± 1 kcal/mol; energy change +8 ± 1 kcal/mol
Start: CC(C)PC(C)(C=S)OC[SiH3]
  CC(C)=PC(C)(CS)OC[SiH3]   barrier 38 ± 2 kcal/mol; energy change +2 ± 1 kcal/mol
  C/C(C=S)=P\C(C)C.OC[SiH3]   barrier 57 ± 1 kcal/mol; energy change +10 ± 1 kcal/mol
  C.C/C=P\C(C)(C=S)OC[SiH3]   barrier 93 ± 2 kcal/mol; energy change +22 ± 1 kcal/mol
Start: CNC(=O)C(N)C(=O)OC
  CNC(=O)/C(N)=C(\O)OC   barrier 71 ± 1 kcal/mol; energy change +9 ± 1 kcal/mol
  CNC(=O)C=N.CO.[C-]#[O+]   barrier 77 ± 1 kcal/mol; energy change +38 ± 1 kcal/mol
  CN(C)C(=O)C(N)C(=O)O   barrier 81 ± 1 kcal/mol; energy change +1 ± 1 kcal/mol
  CN=C=O.COC(=O)CN   barrier 91 ± 1 kcal/mol; energy change +20 ± 1 kcal/mol
Start: COC(N)C(=O)NCOC(F)(F)F
  C=NC(=O)C(N)OC.OC(F)(F)F   barrier 45 ± 1 kcal/mol; energy change +27 ± 1 kcal/mol
  CO[C@@H]1N[C@]1(O)NCOC(F)(F)F   barrier 60 ± 1 kcal/mol; energy change +38 ± 1 kcal/mol
Start: C=N[C@@H]1NC[C@]1(C=O)CC
  CC/C1=C\OC/N=C/NC1   barrier 42 ± 1 kcal/mol; energy change +28 ± 1 kcal/mol
  C=NC(N=C)/C(=C\O)CC   barrier 43 ± 1 kcal/mol; energy change +2 ± 1 kcal/mol
  C/C=C(\C=O)CN/C=N/C   barrier 45 ± 1 kcal/mol; energy change -18 ± 1 kcal/mol
  C=NC1=C(CC)CN1.C=O   barrier 63 ± 1 kcal/mol; energy change +30 ± 1 kcal/mol
Start: COC(N)C(=O)NCCC#N
  COC(N)/C(O)=N\CCC#N   barrier 51 ± 1 kcal/mol; energy change +16 ± 1 kcal/mol
  CO.N#CCCNC(=O)C=N   barrier 60 ± 1 kcal/mol; energy change +16 ± 1 kcal/mol
  C=C=N.C=NC(=O)C(N)OC   barrier 74 ± 1 kcal/mol; energy change +62 ± 1 kcal/mol
Start: N#CCNC(=O)CN
  N#CC/N=C(/O)CN   barrier 50 ± 1 kcal/mol; energy change +16 ± 1 kcal/mol
  N#CCN/C(O)=C\N   barrier 69 ± 1 kcal/mol; energy change +24 ± 1 kcal/mol
  N=C1CN/C(=C/N)O1   barrier 86 ± 2 kcal/mol; energy change +23 ± 1 kcal/mol
  N=C1CN1C(=O)CN   barrier 91 ± 1 kcal/mol; energy change +42 ± 1 kcal/mol
  CN.N#CCN=C=O   barrier 107 ± 1 kcal/mol; energy change +25 ± 1 kcal/mol
Start: CC(=O)OCNC(=O)C(N)[SiH3]
  C=NC(=O)C(N)[SiH3].CC(=O)O   barrier 55 ± 1 kcal/mol; energy change +28 ± 1 kcal/mol
  CC(=O)OCN[SiH2]C(N)C=O   barrier 67 ± 1 kcal/mol; energy change -2 ± 1 kcal/mol
  C=C(O)OCNC(=O)C(N)[SiH3]   barrier 74 ± 1 kcal/mol; energy change +28 ± 1 kcal/mol
  C=C=O.NC([SiH3])C(=O)NCO   barrier 78 ± 1 kcal/mol; energy change +38 ± 1 kcal/mol
  CC(=O)OCN=C=O.NC[SiH3]   barrier 101 ± 1 kcal/mol; energy change +25 ± 1 kcal/mol
  CC(=O)OCNC=O.N=C[SiH3]   barrier 112 ± 1 kcal/mol; energy change +29 ± 1 kcal/mol
Start: C=C(CSC)C(C)O
  C=C(C)C(C)O.C=S   barrier 45 ± 1 kcal/mol; energy change +26 ± 1 kcal/mol
  C.C=C1CSC1(C)O   barrier 86 ± 2 kcal/mol; energy change +13 ± 1 kcal/mol
  C=CCSC.CC=O   barrier 91 ± 1 kcal/mol; energy change +16 ± 1 kcal/mol
  C[C@@H](O)[C@@H]1CCSC1   barrier 93 ± 1 kcal/mol; energy change -18 ± 1 kcal/mol
  CC(O)C1(C)CSC1   barrier 94 ± 1 kcal/mol; energy change -3 ± 1 kcal/mol